Calculated reactions (electronic energies, gas phase; relative to separate molecules; closed-shell steps only; machine-learned potential, ±0.7 kcal/mol)

reactant: Br/C=C/[CH:1]=C/[CH2:2]c1ccccc1
product: Br/C=C/[CH2:1]/C=[CH:2]/c1ccccc1
bonds: broken C2–H3; formed C1–H3
barrier: 79 kcal/mol
reaction energy: +2 kcal/mol

---

reactant: C/[CH:2]=[CH:1]/OC(F)(F)F.C[NH2:3]
product: C[CH:2]([CH2:1]OC(F)(F)F)[NH:3]C
bonds: broken N3–H4; formed C1–H4, C2–N3
barrier: 45 kcal/mol
reaction energy: -20 kcal/mol

reactant: C/[CH:2]=[CH:1]/OC(F)(F)F.N[CH3:3]
product: C[CH2:2][CH:1](OC(F)(F)F)[CH2:3]N
bonds: broken C3–H4; formed C1–C3, C2–H4
barrier: 95 kcal/mol
reaction energy: -28 kcal/mol